Calculated reactions, lowest barriers found (gas phase, electronic energies; products apart; closed-shell steps only)

product, reaction energy, barrier (kcal/mol)

C(=C/Oc1ccccc1)/CC1CO1
OC/C=C/C=C\Oc1ccccc1	-15 ± 1	59 ± 1
O=CCC/C=C\Oc1ccccc1	-21 ± 1	62 ± 2


CS(=O)(=O)C/C=C/CC#N
CS(=O)(O)=C/C=C/CC#N	42 ± 1	61 ± 1  ([1,3] hydrogen shift)
CS(=O)([O-])=C/C=C/CC#[NH+]	69 ± 1	73 ± 1  ([1,6] hydrogen shift)
C#CCS(C)(=O)=O.C=C=N	64 ± 1	86 ± 1


CC(=O)NC/C=C\P(C)(C)=O
CC(=O)N/C=C/C=P(C)(C)O	31 ± 1	48 ± 1  ([1,5] hydrogen shift)
CC(=O)N[C@H]1C[C@H]1P(C)(C)=O	4 ± 1	72 ± 1
C.CP(C)(=O)/C=C\CN=C=O	20 ± 1	91 ± 1  (loss of methane)


COc1ccc(/C=C/CCCO)cc1
C=O.CC/C=C/c1ccc(OC)cc1	18 ± 1	93 ± 1  (loss of formaldehyde)
C=O.OCCC/C=C/c1ccccc1	13 ± 1	109 ± 1  (loss of formaldehyde)